Computed reactions, easiest found (electronic energies, gas phase; products apart)

{
  "reactant": "C=CC(Cl)/N=C/O",
  "reactions_kcal_mol": [
    {
      "product": "C=CC(Cl)NC=O",
      "barrier": 37.6,
      "reaction_energy": -10.1,
      "error": 0.5,
      "type": "[1,3] hydrogen shift"
    },
    {
      "product": "O[C@@H]1C[C@@H](Cl)C=N1",
      "barrier": 48.3,
      "reaction_energy": -10.0,
      "error": 0.6
    },
    {
      "product": "C/C=C/Cl.N#CO",
      "barrier": 63.2,
      "reaction_energy": 20.6,
      "error": 0.5
    },
    {
      "product": "OC1CCC(Cl)=N1",
      "barrier": 90.3,
      "reaction_energy": -14.3,
      "error": 2.1
    }
  ]
}
{
  "reactant": "CC(C)C(=N)C(=O)N=O",
  "reactions_kcal_mol": [
    {
      "product": "CC(C)C#N.O=C=NO",
      "barrier": 21.9,
      "reaction_energy": -11.5,
      "error": 2.1
    },
    {
      "product": "CC(C)=C(N)C(=O)N=O",
      "barrier": 71.6,
      "reaction_energy": -0.1,
      "error": 2.1,
      "type": "[1,3] hydrogen shift"
    }
  ]
}
{
  "reactant": "C=C=C=CC(=O)O",
  "reactions_kcal_mol": [
    {
      "product": "C#CC=C.O=C=O",
      "barrier": 44.4,
      "reaction_energy": -12.0,
      "error": 0.3,
      "type": "loss of carbon dioxide"
    },
    {
      "product": "C=C=C=C.O=C=O",
      "barrier": 68.2,
      "reaction_energy": -3.7,
      "error": 0.3,
      "type": "loss of carbon dioxide"
    },
    {
      "product": "C=C=C=C=C(O)O",
      "barrier": 70.6,
      "reaction_energy": 36.6,
      "error": 0.3,
      "type": "[1,3] hydrogen shift"
    },
    {
      "product": "C=C=C=C=C=O.O",
      "barrier": 79.5,
      "reaction_energy": 44.1,
      "error": 0.3,
      "type": "loss of water"
    }
  ]
}